[1,3] shift of a group: 14 computed examples (electronic energies, gas phase; closed-shell steps only; machine-learned potential)

(barrier, reaction energy; kcal/mol)
C#CO/C=N\C=C → C=C/N=C\C=C=O: 37.9 ± 0.5, -43.6 ± 0.5
CC#CC(F)CCC → CCCC=C=C(C)F: 63.6 ± 0.6, 2.1 ± 0.6
C[C@H]1OC2=CN[C@@H](O1)[C@H]2C → C[C@H]1C(=O)[C@@H]2N[C@H]1O[C@H]2C: 28.1 ± 2.1, -63.3 ± 0.7
C#C[C@H](F)[C@@H](O)CC → CCC(O)C=C=CF: 64.8 ± 0.6, 3.3 ± 0.6
CC[C@H](C)C#CO[C@@H](C)N → CC=C=C(CC)OC(C)N: 79.0 ± 2.1, -9.2 ± 0.7
S=C(Br)N1[C@H]2CCS[C@H]21 → BrC1=N[C@H]2CCS[C@@H]2S1: 21.0 ± 0.7, -16.6 ± 0.6
C=NC#CCOCCO → C=C=C(N=C)OCCO: 64.1 ± 0.6, -8.6 ± 0.6
S=C(Br)N1[C@H]2CCS[C@H]21 → BrC1=N[C@@H]2SCC[C@@H]2S1: 39.0 ± 0.6, -27.3 ± 0.7
CC(Br)/C(Cl)=C1/CCO1 → C/C=C(/Cl)C1(Br)CCO1: 33.4 ± 0.6, 2.7 ± 0.6
C=C(C)C(N)SCC → C=C(C)C([S-])[NH2+]CC: 70.3 ± 0.6, 21.1 ± 0.6
C[C@H]1/C(=C\F)[C@@H]1[SiH2]O → C/C=C1/[C@H](F)[C@@H]1[SiH2]O: 41.1 ± 2.1, -0.1 ± 0.6
C[C@H]1C[C@@H]1C(=O)C=N → CC1CC=C(C=N)O1: 52.2 ± 0.6, -6.9 ± 0.6
BC(=C=O)C1(C)OCS1 → BC1=C(C)SCOC1=O: 34.0 ± 0.7, -24.8 ± 0.7
C=C(C(=O)CC)N(C)O → CCC(=O)/C(CO)=N\C: 55.7 ± 0.6, -31.7 ± 0.6